Loss of methanol, calculated reaction energy and barrier (gas phase, electronic energies; products apart; closed-shell steps only; machine-learned potential, ±0.7 kcal/mol)

reaction energy, barrier in kcal/mol
CNC(OC)OC(N)=O | C/N=C/OC(N)=O.CO | 21.1 | 59.6
COCCOP(=O)(O)OC | CO.COP1(=O)OCCO1 | 14.1 | 67.7
COC1(N)OCCO1 | CO.N=C1OCCO1 | 15.2 | 50.8
CO[C@H](C)[C@@H](Cl)SC | C/C=C(\Cl)SC.CO | 14.6 | 65.6
CCC(=C=C(O)SC)OC | CCC#CC(=O)SC.CO | 3.6 | 35.2
COC(=O)COP(=O)(O)OC | CO.COP1(=O)OCC(=O)O1 | 23.4 | 50.8